Lowest calculated barriers found (electronic energies, gas phase; products apart; ±3 kJ/mol)

**CCSC(COCS)C(=O)F**
- C=S.CCSC(CO)C(=O)F: Ea = 177 kJ/mol   reaction energy 70 kJ/mol
- CC=S.O/C(F)=C\COCS: Ea = 250 kJ/mol   reaction energy 163 kJ/mol
- C=C.O=C(F)C(S)COCS: Ea = 312 kJ/mol   reaction energy 109 kJ/mol  (loss of ethylene)
- CCS[C]COCS.F.[C-]#[O+]: Ea = 319 kJ/mol   reaction energy 294 kJ/mol
- CCS[C@H]1CO[C@H](S)[C@]1(O)F: Ea = 352 kJ/mol   reaction energy -15 kJ/mol

* * *

**[BH3-]OC(=[NH2+])CCN**
- BOC(N)CCN: Ea = 102 kJ/mol   reaction energy -45 kJ/mol  ([1,3] hydrogen shift)
- [BH3-]O/C(N)=C\C[NH3+]: Ea = 214 kJ/mol   reaction energy 123 kJ/mol  ([1,3] hydrogen shift)
- [BH3-][OH+]/C(N)=C/CN: Ea = 308 kJ/mol   reaction energy 154 kJ/mol  ([1,3] hydrogen shift)